Computed reactant, transition state and product (electronic energies, gas phase; ±0.7 kcal/mol)

COc1ccc(CS(=O)(=O)Cl)cc1 → COc1ccc(C=S(=O)(O)Cl)cc1 ([1,3] hydrogen shift)

22
reactant, positions in Å
C -0.9 -2.3 -0.7
S -1.3 -3.2 0.8
O -1.5 -4.6 0.5
O -2.3 -2.5 1.6
Cl 0.4 -3.1 1.9
C -0.5 -0.9 -0.5
C 0.8 -0.5 -0.6
C 1.2 0.8 -0.4
C 0.3 1.7 -0.0
O 0.5 3.0 0.2
C 1.9 3.4 0.1
C -1.1 1.4 0.1
C -1.5 0.1 -0.1
H -0.2 -2.9 -1.2
H -1.9 -2.4 -1.2
H 1.5 -1.3 -0.9
H 2.2 1.0 -0.5
H 2.5 2.9 0.8
H 2.3 3.3 -0.9
H 1.9 4.5 0.3
H -1.8 2.1 0.4
H -2.5 -0.2 0.0

22
transition state, 71 kcal/mol above the reactant
C -1.2 -2.1 -0.6
S -1.4 -3.2 0.8
O -1.0 -4.4 0.0
O -2.5 -3.4 1.6
Cl 0.2 -2.8 2.0
C -0.7 -0.8 -0.4
C 0.7 -0.5 -0.5
C 1.2 0.7 -0.3
C 0.4 1.8 -0.1
O 0.8 3.1 0.1
C 2.2 3.3 -0.0
C -1.0 1.6 -0.0
C -1.5 0.3 -0.2
H -0.7 -3.6 -0.8
H -2.3 -2.1 -1.0
H 1.3 -1.4 -0.7
H 2.3 0.9 -0.4
H 2.7 2.8 0.8
H 2.6 3.1 -1.0
H 2.3 4.4 0.1
H -1.6 2.5 0.2
H -2.6 0.2 -0.1

22
product, 45 kcal/mol relative to the reactant
C -1.9 -1.7 0.3
S -1.3 -3.2 0.6
O -0.2 -3.6 -0.4
O -2.3 -4.2 0.7
Cl -0.1 -3.5 2.3
C -1.0 -0.6 0.1
C 0.4 -0.5 0.2
C 1.1 0.6 -0.0
C 0.4 1.8 -0.3
O 1.1 3.0 -0.5
C 2.5 3.0 -0.5
C -1.0 1.8 -0.4
C -1.7 0.7 -0.1
H -0.5 -3.3 -1.2
H -2.9 -1.6 0.6
H 0.9 -1.5 0.4
H 2.2 0.6 0.0
H 2.8 2.7 0.5
H 2.9 2.4 -1.3
H 2.8 4.0 -0.7
H -1.5 2.8 -0.6
H -2.7 0.7 -0.2

Changing bonds at start, saddle and product (Å; atoms numbered as listed): C1–H14 1.09, 1.61, 2.59; O3–H14 2.72, 1.16, 0.97


O=CC1OCCC=C1O → O=C1[C@H]2OCC[C@@H]1[C@H]2O

17
reactant, positions in Å
O 3.0 0.1 -0.2
C 2.0 0.1 0.6
C 0.7 0.8 0.3
O -0.2 0.6 1.4
C -1.0 -0.6 1.2
C -1.8 -0.4 -0.0
C -1.0 -0.1 -1.2
C 0.2 0.4 -1.0
O 1.0 0.8 -2.1
H 2.1 -0.5 1.5
H 1.0 1.9 0.3
H -0.3 -1.4 1.1
H -1.5 -0.6 2.1
H -2.6 0.3 0.1
H -2.3 -1.4 -0.2
H -1.4 -0.3 -2.2
H 1.9 0.7 -1.8

17
transition state, 42 kcal/mol above the reactant
O 2.5 -0.1 -0.8
C 1.5 -0.2 0.1
C 0.7 1.1 0.3
O -0.2 1.0 1.4
C -1.0 -0.3 1.4
C -1.6 -0.7 0.1
C -0.6 -0.4 -1.1
C 0.1 0.8 -1.1
O 0.8 1.3 -2.1
H 1.4 -1.1 0.6
H 1.2 2.0 0.4
H -0.3 -1.1 1.8
H -1.7 -0.1 2.2
H -2.5 -0.1 -0.1
H -1.8 -1.7 0.1
H -0.9 -0.8 -2.0
H 2.2 0.6 -1.5

17
product, 15 kcal/mol relative to the reactant
O 2.3 -0.4 -0.9
C 1.1 -0.4 -0.1
C 0.8 1.1 0.3
O -0.2 1.1 1.4
C -1.0 -0.1 1.4
C -1.4 -0.7 0.0
C -0.2 -0.4 -0.9
C -0.0 1.1 -1.0
O -0.2 1.9 -1.8
H 1.3 -1.1 0.7
H 1.5 1.8 0.5
H -0.5 -0.9 2.0
H -1.9 0.2 2.0
H -2.2 -0.2 -0.4
H -1.6 -1.7 0.1
H -0.2 -1.0 -1.8
H 2.2 0.2 -1.6

Bond lengths, start to saddle to product (Å; atoms in order): O9–H17 0.97, 1.73, 3.04; O1–H17 2.02, 1.00, 0.96; C2–C7 3.53, 2.40, 1.55